Lowest calculated barriers found (gas phase, no zero-point energy; relative to the pair in contact; products in contact)

reaction, barrier, reaction energy (kJ/mol)
C=[N+]([O-])[O-].c1ccc(OC2CS2)cc1>>C=[N+]([O-])OC(C[S-])Oc1ccccc1  63 ± 4  0 ± 4
C=[N+]([O-])[O-].c1ccc(OC2CS2)cc1>>C=[N+]([O-])OCC([S-])Oc1ccccc1  67 ± 4  -18 ± 4
C=[N+]([O-])[O-].c1ccc(OC2CS2)cc1>>O=[N+]([O-])CC(C[S-])Oc1ccccc1  70 ± 4  -119 ± 4
C=[N+]([O-])[O-].c1ccc(OC2CS2)cc1>>O=[N+]([O-])CCC([S-])Oc1ccccc1  91 ± 4  -137 ± 4
C=[N+]([O-])[O-].c1ccc(OC2CS2)cc1>>O=CC[S-].O=[N+]([O-])Cc1ccccc1  127 ± 4  -97 ± 4
C=[N+]([O-])[O-].c1ccc(OC2CS2)cc1>>C=[N+]([O-])Oc1ccccc1.O=CC[S-]  186 ± 4  -4 ± 4
COC(=O)C[S-].CS>>CO.C[S-].O=C1CS1  173 ± 2  139 ± 2
COC(=O)C[S-].CS>>C=C([O-])OC.CSS  231 ± 9  108 ± 2
COC(=O)C[S-].CS>>COC(=O)CSC.[SH-]  257 ± 9  7 ± 2